Calculated reactions, lowest barriers found (gas phase, no zero-point energy; reactants and products apart; closed-shell steps only; machine-learned potential)

{"reactant": "CC[C@H]1[C@@H](C)[C@@H]1[C@](N)(O)Br", "reactions_kcal_mol": [{"product": "Br.CC[C@H]1[C@@H](C)[C@@H]1C(N)=O", "barrier": 4.1, "reaction_energy": -4.9, "error": 0.7, "type": "loss of hydrogen bromide"}, {"product": "CC[C@H]1[C@@H](C)[C@@H]1C(=N)Br.O", "barrier": 58.9, "reaction_energy": 10.7, "error": 0.7, "type": "loss of water"}]}

{"reactant": "C/N=C/C(=S)N[SiH3]", "reactions_kcal_mol": [{"product": "CN=C=C(S)N[SiH3]", "barrier": 65.2, "reaction_energy": 36.7, "error": 0.6, "type": "[1,3] hydrogen shift"}]}

{"reactant": "C[C@H]1N[C@@H](C)[C@H](C)[C@@]1(C)N", "reactions_kcal_mol": [{"product": "C=C1[C@@H](C)N[C@@H](C)[C@@H]1C.N", "barrier": 76.9, "reaction_energy": 16.0, "error": 0.7, "type": "loss of ammonia"}, {"product": "C[C-]1N[C@@H](C)[C@H](C)[C@@]1(C)[NH3+]", "barrier": 93.5, "reaction_energy": 88.8, "error": 0.7, "type": "[1,3] hydrogen shift"}, {"product": "CCN[C@@H](C)[C@H](C)C(C)=N", "barrier": 94.7, "reaction_energy": 14.2, "error": 0.7}, {"product": "C/C=N/[C@@H](C)[C@H](C)[C@@H](C)N", "barrier": 101.6, "reaction_energy": 12.3, "error": 0.7}, {"product": "C/C=N/[C@H](C)[C@](C)(N)CC", "barrier": 105.0, "reaction_energy": 10.1, "error": 0.7}]}

{"reactant": "N/C=C/COO", "reactions_kcal_mol": [{"product": "N[C@H]1O[C@@H]1CO", "barrier": 41.1, "reaction_energy": -50.0, "error": 2.0}, {"product": "N/C=C/C=O.O", "barrier": 48.6, "reaction_energy": -63.7, "error": 2.0, "type": "loss of water"}, {"product": "NC1CCOO1", "barrier": 52.0, "reaction_energy": -16.0, "error": 0.4}, {"product": "N=CCCOO", "barrier": 64.6, "reaction_energy": -0.6, "error": 0.4, "type": "[1,3] hydrogen shift"}, {"product": "NCC1COO1", "barrier": 73.1, "reaction_energy": 9.7, "error": 0.4}]}

{"reactant": "NC/C(F)=C1/CCC1F", "reactions_kcal_mol": [{"product": "F.NC/C(F)=C1\\C=CC1", "barrier": 60.5, "reaction_energy": 16.9, "error": 0.6, "type": "loss of hydrogen fluoride"}, {"product": "F.N/C=C(\\F)C1=CCC1", "barrier": 61.1, "reaction_energy": 8.0, "error": 0.7, "type": "loss of hydrogen fluoride"}, {"product": "F.NC=C=C1CCC1F", "barrier": 76.1, "reaction_energy": 23.6, "error": 0.6, "type": "loss of hydrogen fluoride"}, {"product": "F[C@H]1CC[C@@]12NC[C@H]2F", "barrier": 86.0, "reaction_energy": 5.4, "error": 2.1}]}

{"reactant": "CC(O)CPO.N=CC1(Cl)CS1", "reactions_kcal_mol": [{"product": "C[C@H](O)CP(O)NC[C@]1(Cl)CS1", "barrier": 60.2, "reaction_energy": -36.6, "error": 0.8, "type": "addition"}]}

{"reactant": "COC(=O)C(=N)N(C)O", "reactions_kcal_mol": [{"product": "COC1(O)N=C1N(C)O", "barrier": 62.3, "reaction_energy": 47.3, "error": 0.6}, {"product": "C=NC(=N)C(=O)OC.O", "barrier": 68.3, "reaction_energy": -17.4, "error": 0.6, "type": "loss of water"}, {"product": "CN(O)C1(N)COC1=O", "barrier": 75.2, "reaction_energy": 7.1, "error": 2.1}]}

{"reactant": "C/C=C(\\F)C/C(S)=C\\C", "reactions_kcal_mol": [{"product": "C/C=C1\\CC(F)(CC)S1", "barrier": 48.9, "reaction_energy": -6.2, "error": 2.1}, {"product": "C/C=C1\\C[C@H](F)[C@@H](C)S1", "barrier": 56.1, "reaction_energy": -18.5, "error": 2.1}, {"product": "C/C=C(\\F)CC(=S)CC", "barrier": 56.4, "reaction_energy": -1.6, "error": 0.7, "type": "[1,3] hydrogen shift"}, {"product": "CC=C=C/C(S)=C\\C.F", "barrier": 70.1, "reaction_energy": 23.8, "error": 0.7, "type": "loss of hydrogen fluoride"}]}